Easiest reactions found, calculated (gas phase, electronic energies; products apart; ±3 kJ/mol)

NN1CNN/C1=C\CCl

| product | barrier (kJ/mol) | reaction energy (kJ/mol) | kind |
|---|---|---|---|
| C=CC1=NNCN1N.Cl | 55 | 43 | loss of hydrogen chloride |
| NN1CNN=C1CCCl | 288 | -38 | [1,3] hydrogen shift |